Hydrogen transfer between molecules, calculated barrier and reaction energy (electronic energies, gas phase; relative to separate molecules; products in contact; closed-shell steps only; from a machine-learned potential)

(barrier, reaction energy; kJ/mol)
BrCC1C=CS1.C/C(O)=C(\N)F | BrCC1CC=[S+]1.C/C([O-])=C(\N)F | 183 ± 4 | +125 ± 9
C=NC1=CON1.CCCC(C)=N | C=C([NH-])CCC.C=NC1=[NH+]OC1 | 208 ± 9 | +171 ± 9
NCC(=S)CO.[C-]#[N+]C(=O)Cl | C#[N+]C(=O)Cl.N/C=C(\[S-])CO | 89 ± 3 | +61 ± 4
CC(=N)CSN.NCCC(=S)S | CC(=[NH2+])CSN.NCCC(=S)[S-] | 5 ± 4 | -12 ± 4
C/C=C(\O)N=O.SC1COCS1 | CCC(O)=[N+]=O.[S-]C1COCS1 | 159 ± 9 | +127 ± 9
C/C=C(\O)N=O.SC1COCS1 | CC/C(O)=N\[O-].[SH+]=C1COCS1 | 199 ± 9 | +144 ± 9